[R]C1CO1 with 1,3-butadiene (addition): calculated barriers for 6 substituents R (electronic energies, gas phase; relative to separate molecules; closed-shell steps only; lowest routes found; ±0.7 kcal/mol)

R = cyclobutyl: C1CC(C2CO2)C1.C=CC=C → C/C=C\CC1(C2CCC2)CO1

R,barrier relative to R = H / kcal/mol,reaction energy / kcal/mol
silyl,-5,-25
chloromethyl,0,-26
H,0,-25
difluoromethyl,0,-25
cyclobutyl,1,-26
acetamido,2,-27
(R = H: 56 kcal/mol)